Calculated reactions, lowest barriers found (gas phase, no zero-point energy; relative to separate molecules; from a machine-learned potential)

From C=CC=C.CC(Br)C=O
  C/C=C\CC(=O)C(C)Br   reaction energy -1.17 ± 0.03 eV, barrier 1.71 ± 0.03 eV  (addition)
  C=C=CC[C@H](O)[C@@H](C)Br   reaction energy -0.16 ± 0.03 eV, barrier 1.71 ± 0.03 eV  (addition)
  C=C=CC[C@H](O)[C@H](C)Br   reaction energy -0.17 ± 0.03 eV, barrier 1.79 ± 0.03 eV  (addition)
  C=C[C@H]1C[C@H]([C@@H](C)Br)O1   reaction energy -0.27 ± 0.03 eV, barrier 2.17 ± 0.10 eV  ([2+2] cycloaddition)
  C=C=CCOCC(C)Br   reaction energy 0.38 ± 0.03 eV, barrier 2.25 ± 0.03 eV  (addition)